Loss of hydrogen cyanide: 8 computed examples (gas phase, no zero-point energy; closed-shell steps only; from a machine-learned potential, ±0.6 kcal/mol)

barrier in kcal/mol
C=NNCC(C)C1(O)[BH2-][S+]1O | C#N.CC(CN)C1(O)[BH2-][S+]1O | 58.3
C#CC(C=N)CN | C#N.C=C=CCN | 42.9
CC(Cl)(C#N)C1=NC1 | C#N.C/C(Cl)=C1C=N/1 | 84.7
C/N=C(/CN(O)CN)SC=N | C#N.C/N=C(\S)CN(O)CN | 60.3
C=NC1(N)N=NC1=O | C#N.NC1=NNC1=O | 44.3
C[C@H]1N=C(C=N)[C@@H]1C | C#N.[C-]#[N+]C(C)CC | 88.1
C=NC(O)(N=C)NN | C#N.C/N=C(\O)NN | 31.9
CC1=CC(C#N)O1 | C#N.C=C1C=CO1 | 81.4